Easiest reactions found, calculated (electronic energies, gas phase; relative to separate molecules; products apart, ions in contact; from a machine-learned potential)

{"reactant": "OC1([SiH3])OCCSS1", "reactions_kj_mol": [{"product": "O=C([SiH3])OCCSS", "barrier": 132, "reaction_energy": -31, "error": 2}, {"product": "O=C([SiH3])SSCCO", "barrier": 177, "reaction_energy": -14, "error": 3}, {"product": "C=COC(O)([SiH3])[SH]=S", "barrier": 229, "reaction_energy": 157, "error": 2}, {"product": "OCCSSC(O)=[SiH2]", "barrier": 265, "reaction_energy": 112, "error": 2}]}

---

{"reactant": "C=CC(=O)O.NCC1CNC1", "reactions_kj_mol": [{"product": "O=C(O)CCNCC1CNC1", "barrier": 156, "reaction_energy": -79, "error": 3, "type": "addition"}, {"product": "NCC1(CC=C(O)O)CNC1", "barrier": 254, "reaction_energy": -24, "error": 3, "type": "addition"}]}

---

{"reactant": "C=C(C(C)=O)[C@H](C)[C@@]1(N)CS1", "reactions_kj_mol": [{"product": "C=C(C(C)=O)/C(C)=C(\\N)CS", "barrier": 164, "reaction_energy": 0, "error": 3}, {"product": "C=C(C(C)=O)C(C)/C(N)=C\\S", "barrier": 170, "reaction_energy": -1, "error": 3}, {"product": "C/C([O-])=C1\\C[NH2+][C@@]2(CS2)[C@H]1C", "barrier": 187, "reaction_energy": 174, "error": 4, "type": "ring closure (ring of 5)"}, {"product": "C/C=C(\\C)C(C)=O.N=C1CS1", "barrier": 254, "reaction_energy": 104, "error": 3}, {"product": "C.C=C1C(=O)N[C@@]2(CS2)[C@H]1C", "barrier": 319, "reaction_energy": -28, "error": 3, "type": "loss of methane"}]}

---

{"reactant": "C[C@](N)(O)[C@@](C)(F)CCO", "reactions_kj_mol": [{"product": "CC(=O)C(C)(F)CCO.N", "barrier": 146, "reaction_energy": 43, "error": 3, "type": "loss of ammonia"}, {"product": "C=C(CCO)C(C)(N)O.F", "barrier": 245, "reaction_energy": 88, "error": 3, "type": "loss of hydrogen fluoride"}, {"product": "CC(=N)C(C)(F)CCO.O", "barrier": 249, "reaction_energy": 56, "error": 3, "type": "loss of water"}, {"product": "C/C(=C\\CO)C(C)(N)O.F", "barrier": 261, "reaction_energy": 87, "error": 3, "type": "loss of hydrogen fluoride"}, {"product": "C=C[C@](C)(F)[C@@](C)(N)O.O", "barrier": 304, "reaction_energy": 60, "error": 3, "type": "loss of water"}, {"product": "C.CC(F)(CCO)C(N)=O", "barrier": 322, "reaction_energy": -14, "error": 3, "type": "loss of methane"}, {"product": "C=C(O)C(C)(F)CCO.N", "barrier": 341, "reaction_energy": 91, "error": 3, "type": "loss of ammonia"}, {"product": "C[C@@](N)(CCO)[C@@](C)(O)F", "barrier": 436, "reaction_energy": -12, "error": 3}]}

---

{"reactant": "CCC(SC)N1C=CNCO1", "reactions_kj_mol": [{"product": "C=[NH+]/C=C\\N([O-])C(CC)SC", "barrier": 207, "reaction_energy": 57, "error": 3, "type": "ring opening"}, {"product": "C/C=C\\SC.C1=NOCNC1", "barrier": 251, "reaction_energy": 56, "error": 3}]}

---

{"reactant": "C=C1NC1(O)Br.CC1C(=O)N1S", "reactions_kj_mol": [{"product": "C[C@H]1N(S)[C@]1(O)CC1=N[C@]1(O)Br", "barrier": 51, "reaction_energy": -131, "error": 4, "type": "addition"}]}

---

{"reactant": "C=C(N)OC(N)=C=O", "reactions_kj_mol": [{"product": "C=C(N)[O-].[NH2+]=C=C=O", "barrier": 145, "reaction_energy": 140, "error": 9, "type": "dissociation"}, {"product": "C=C=N.NC(=O)C=O", "barrier": 170, "reaction_energy": -63, "error": 3}, {"product": "C=C1NC(=O)C(N)O1", "barrier": 194, "reaction_energy": -199, "error": 3}]}

---

{"reactant": "C=NC1(C)B(C(C)=O)N1C", "reactions_kj_mol": [{"product": "C=[N+]=C(C)/[B-](=N\\C)C(C)=O", "barrier": 80, "reaction_energy": 47, "error": 3, "type": "ring opening"}, {"product": "C=NB(C(C)=O)/C(C)=N/C", "barrier": 160, "reaction_energy": -91, "error": 3}, {"product": "C=NC(=C)N(C)/B=C(\\C)O", "barrier": 202, "reaction_energy": 90, "error": 3}, {"product": "C=N[B-]1(C(C)=O)C(C)=[N+]1C", "barrier": 207, "reaction_energy": -53, "error": 3, "type": "[1,2] shift of a group"}, {"product": "C=NC1(C)B(C(=C)O)N1C", "barrier": 270, "reaction_energy": 16, "error": 3, "type": "[1,3] hydrogen shift"}]}